Isomers, calculated energies in kcal/mol (gas phase, no zero-point energy; best shapes found)

| isomer | energy |
|---|---|
| CC(=C=N)/C=C1/SC1(C)C | 0 |
| CC(C)=C=C=C(C)C(=N)S | 3 ± 1 |
| CC(=C=N)C#CC(C)(C)S | 13 ± 1 |
| CC(=C=C1CC1(C)S)C=N | 19 ± 1 |

| isomer | energy |
|---|---|
| NC(=O)ONCO | 0 |
| NC1(O)OCNO1 | 13 ± 1 |
| N=C(O)ONCO | 17 ± 1 |

| isomer | energy |
|---|---|
| C/C=C\C(=N)N[SiH](C)C=O | 0 |
| CC=C=C(N)N[SiH](C)C=O | 26 ± 1 |
| C/C=C/C(N)=[NH+]\[Si](C)=C\[O-] | 26 ± 1 |

| isomer | energy |
|---|---|
| C=C(C#N)C(C)=O | 0 |
| CC1=C(C#N)CO1 | 22 ± 1 |
| C=C=C(C#N)CO | 31 ± 1 |
| C=C1OCC1=C=N | 51 ± 1 |
| CC1=[O+][CH-]C1C#N | 76 ± 2 |

| isomer | energy |
|---|---|
| CCC(=O)C/C(Cl)=C/O | 0 |
| CC[C@]1(O)C[C@@]1(Cl)C=O | 12 ± 1 |
| CC[C@]12C[C@@]1(Cl)[C@H](O)O2 | 30 ± 1 |

| isomer | energy |
|---|---|
| C=C1OC(=O)CC1BC | 0 |
| C=C1OC(=O)CBC1C | 3 ± 1 |
| C=C1O[C@]2(O)CB[C@H]1C2 | 12 ± 1 |
| O=C1C[BH-]2CC(=[OH+])CC21 | 33 ± 1 |

| isomer | energy |
|---|---|
| CO[SiH2]C1CC=CC1 | 0 |
| [SiH3][C@]12CC[C@H](CO1)C2 | 24 ± 1 |
| COC1([SiH3])CC=CC1 | 41 ± 1 |

| isomer | energy |
|---|---|
| C=C(OCCC)C1CP1 | 0 |
| C=C(OCCC)C(C)=P | 1 ± 1 |
| C=C(P)C(=C)OCCC | 3 ± 1 |
| C=C([PH-])/C(C)=[O+]/CCC | 39 ± 2 |

| isomer | energy |
|---|---|
| C=C(CC)C(N)CCl | 0 |
| CC/C(=C/CCl)CN | 2 ± 1 |
| CCC1(CCCl)CN1 | 10 ± 1 |

| isomer | energy |
|---|---|
| CSCC1=C(C)CC1=O | 0 |
| C=C(C)C(=C=O)CSC | 4 ± 1 |
| CSC1C(=O)C1=C(C)C | 28 ± 1 |
| C=[S+]C/C(=C/[O-])C(=C)C | 42 ± 1 |